Computed barriers for different R in [R]C=C with silane (addition) (gas phase, no zero-point energy; relative to separate molecules; closed-shell steps only; lowest routes found; ±0.5 kcal/mol)

R = oxiranyl: C=CC1CO1.[SiH4] → C[C@@H]([SiH3])[C@H]1CO1

barrier, kcal/mol
C=CC(N)=O.[SiH4] → CC([SiH3])C(N)=O: 47
C=C.[SiH4] → CC[SiH3]: 51
C=CCF.[SiH4] → CC([SiH3])CF: 52
C=CCOC.[SiH4] → COCC(C)[SiH3]: 52
C=CC1CO1.[SiH4] → C[C@@H]([SiH3])[C@H]1CO1: 53
C=CBr.[SiH4] → CC([SiH3])Br: 55
C=CCl.[SiH4] → CC([SiH3])Cl: 56
C=Cc1ccc(OC)cc1.[SiH4] → COc1ccc(C(C)[SiH3])cc1: 58